Computed barriers for different R in [R]CN=C=O with phosphine (addition) (electronic energies, gas phase; relative to separate molecules; closed-shell steps only; lowest routes found)

R = oxiranyl: O=C=NCC1CO1.P → PO/C=N/CC1CO1

R,barrier / kJ/mol,reaction energy / kJ/mol
cyano,264 ± 2,-31 ± 2
4-chlorophenyl,264 ± 4,-23 ± 4
trimethylsilyl,267 ± 3,-27 ± 3
tert-butyl,268 ± 3,-19 ± 3
fluoro,269 ± 2,-31 ± 2
dimethylphosphino,271 ± 2,-26 ± 2
ethyl,271 ± 2,-19 ± 2
carboxymethyl,271 ± 3,-24 ± 3
cyclobutyl,272 ± 3,-22 ± 3
fluoromethyl,272 ± 2,-23 ± 2
4-aminophenyl,273 ± 4,-18 ± 4
hydroxy,274 ± 2,-21 ± 2
methylsulfonyl,275 ± 3,-30 ± 3
phenoxy,275 ± 4,-23 ± 4
acetamido,277 ± 3,-24 ± 3
oxiranyl,278 ± 3,-20 ± 2